Calculated reaction path (electronic energies, gas phase; machine-learned potential, ±0.6 kcal/mol)

C=CC(C)(CCl)CCO → C[C@H]1OCC[C@]1(C)CCl

Reactant (Å):
C -1.020 0.158 -2.175
C 0.075 -0.100 -1.459
C 0.075 -0.578 -0.016
C -0.748 -1.864 0.098
C 1.535 -0.855 0.336
Cl 1.760 -1.385 2.030
C -0.537 0.482 0.917
C 0.314 1.718 1.160
O 0.816 2.315 -0.027
H -0.948 0.485 -3.202
H -2.015 0.052 -1.762
H 1.043 0.033 -1.930
H -0.371 -2.626 -0.584
H -0.710 -2.254 1.114
H -1.790 -1.671 -0.158
H 2.140 0.038 0.206
H 1.930 -1.654 -0.287
H -0.735 0.025 1.891
H -1.506 0.773 0.504
H -0.268 2.440 1.738
H 1.192 1.461 1.752
H 0.100 2.367 -0.663

Transition state (Å), 51.5 kcal/mol above it:
C -0.924 0.649 -1.910
C 0.208 0.155 -1.215
C 0.115 -0.583 0.105
C -0.716 -1.854 -0.044
C 1.550 -0.924 0.507
Cl 1.671 -1.659 2.130
C -0.525 0.406 1.087
C 0.250 1.713 0.935
O 0.587 1.856 -0.434
H -0.841 0.774 -2.980
H -1.908 0.396 -1.536
H 1.139 0.057 -1.762
H -0.285 -2.518 -0.795
H -0.752 -2.388 0.903
H -1.732 -1.614 -0.349
H 2.173 -0.034 0.521
H 1.974 -1.645 -0.188
H -0.497 0.025 2.107
H -1.570 0.544 0.807
H -0.336 2.570 1.268
H 1.168 1.689 1.528
H -0.418 1.745 -1.202

Product (Å), at -15.1 kcal/mol:
C -0.941 0.785 -1.776
C 0.322 0.517 -0.978
C 0.173 -0.543 0.131
C -0.671 -1.745 -0.255
C 1.594 -0.972 0.489
Cl 1.674 -1.993 1.957
C -0.442 0.308 1.246
C 0.191 1.686 1.035
O 0.740 1.693 -0.288
H -1.210 -0.072 -2.394
H -1.781 1.017 -1.121
H 1.133 0.259 -1.663
H -0.261 -2.242 -1.136
H -0.693 -2.467 0.558
H -1.696 -1.450 -0.475
H 2.226 -0.109 0.677
H 2.026 -1.565 -0.314
H -0.235 -0.099 2.232
H -1.523 0.349 1.118
H -0.534 2.494 1.134
H 1.008 1.870 1.733
H -0.772 1.641 -2.427

Bond lengths, start to saddle to product (Å; atoms in order): O9–H22 0.96, 1.27, 2.62; C1–H22 2.90, 1.40, 1.09; C2–O9 2.90, 1.91, 1.43